Calculated reactions (electronic energies, gas phase; relative to separate molecules; closed-shell steps only; machine-learned potential)

O=C(O)CCOO

| product | barrier (eV) |
|---|---|
| OC1(O)CCOO1 | 1.84 ± 0.01 |
| OOCC=C(O)O | 3.21 ± 0.01 |
| CCOO.O=C=O | 3.48 ± 0.01 |

NC(=O)COO

| product | barrier (eV) |
|---|---|
| NC1(O)COO1 | 1.91 ± 0.02 |
| N=C(O)COO | 2.25 ± 0.02 |
| N=C(O)C=O.O | 2.72 ± 0.02 |
| COO.N=C=O | 3.93 ± 0.02 |

N#CCOO.c1cc[nH]c1

| product | barrier (eV) |
|---|---|
| N#CCOOC1C=CNC1 | 1.76 ± 0.03 |
| N=C(COO)C1C=CN=C1 | 2.17 ± 0.03 |
| N#CCO.[O-][NH+]1C=CC=C1 | 2.21 ± 0.03 |
| N=C(COO)n1cccc1 | 2.71 ± 0.03 |

C=C1NC1/C(O)=N/NCC

| product | barrier (eV) |
|---|---|
| C=C1[N-]C1/C(O)=[NH+]/NCC | 1.24 ± 0.03 |
| CCN/N=C(\O)C1CC1=N | 1.63 ± 0.09 |
| C=C1[NH2+][C-]1/C(O)=N/NCC | 2.58 ± 0.03 |
| C=C1NC1=C=NNCC.O | 4.04 ± 0.03 |

CBC.N#CCCOO

| product | barrier (eV) |
|---|---|
| CB(C)/N=C\CCOO | 0.48 ± 0.03 |
| CB/C(CCOO)=N\C | 2.04 ± 0.03 |

COC1=COCC(O)=C1

| product | barrier (eV) |
|---|---|
| C=C(O)/C=C(\C=O)OC | 1.37 ± 0.02 |
| COC1=CC(O)=COC1 | 2.08 ± 0.02 |
| COC1=COCC(=O)C1 | 2.68 ± 0.02 |
| COC1=CC(=O)COC1 | 3.34 ± 0.02 |
| COC1=C[C@@H](O)[C@@H]2O[C@H]12 | 3.37 ± 0.02 |
| C=O.OC1C=C=COC1 | 4.14 ± 0.02 |